Computed reactions, easiest found (electronic energies, gas phase; relative to separate molecules; machine-learned potential)

{"reactant": "Cc1coc(Cl)n1.SCCCCS", "reactions_kcal_mol": [{"product": "CC1=N[C@H](Cl)O[C@H]1SCCCCS", "barrier": 39.2, "reaction_energy": -11.2, "error": 1.0, "type": "addition"}, {"product": "CC1(SCCCCS)COC(Cl)=N1", "barrier": 47.2, "reaction_energy": -10.2, "error": 2.2, "type": "addition"}, {"product": "CC1=N[C@](Cl)([C@H](S)CCCS)OC1", "barrier": 58.8, "reaction_energy": -14.4, "error": 0.9, "type": "addition"}]}